[1,4] shift of a group, calculated (gas phase, electronic energies; closed-shell steps only)

barrier, reaction energy in kcal/mol
- C=C(C)C1(C=O)ONC1=S → C=C(C)C1(C=O)S/C1=[NH+]/[O-]: 30 ± 2, 10 ± 1
- C=C(NSC)C(C)F → CC/C(=[NH+]\[S-])C(C)F: 58 ± 1, -2 ± 1
- CN=C=CSCCl → C=[S+][CH-]/C(Cl)=N\C: 45 ± 1, 18 ± 1
- NC1=C=NC(NO)OC1 → NC1([C]/N=C\NO)CO1: 35 ± 1, 17 ± 1